[1,4] hydrogen shift, calculated barrier and reaction energy (gas phase, electronic energies; closed-shell steps only; from a machine-learned potential)

(barrier, reaction energy; kcal/mol)
CC1=C(N(C)O)CC1 → CC1CC/C1=[N+](\C)[O-]: 35.5 ± 0.6, -4.4 ± 0.6
C=C(O)C=C=CN → C=C([O-])/C=C/C=[NH2+]: 33.9 ± 0.5, 11.7 ± 2.1
CCSC=C=S → C/C=[S+]/C=C/[S-]: 40.8 ± 0.4, 18.6 ± 0.4
CCCN(S)C#N → CCCN([S-])C#[NH+]: 59.5 ± 0.6, 24.0 ± 0.5
NC1=C(Cl)OCO/C1=N\S → [NH-]C1=C(Cl)OCO/C1=[NH+]\S: 56.0 ± 0.7, 40.7 ± 0.7
CN(N)/C(F)=C/S → C=[N+](N)[C-](F)CS: 54.0 ± 0.5, 31.8 ± 0.5